Computed reactions and barriers (electronic energies, gas phase; relative to separate molecules; products apart, ions in contact)

reactant: C#C[C:3](C=O)=[CH2:4].C1SSC([SH:1])=[CH:2]1
product: C#C[C@:3](C=O)([C@H:2]1CSSC1=[S:1])[CH3:4]
bonds: broken S1-H5; formed C2-C3, H5-C4
barrier: 17.7 ± 0.9 kcal/mol
reaction energy: -28.7 ± 0.8 kcal/mol

reactant: C1SSC([SH:1])=[CH:2]1.C=C(C=O)[C:4]#[CH:3]
product: C=C(C=O)[C:4]([CH:2]1CSSC1=[S:1])=[CH2:3]
bonds: broken S1-H5; formed C2-C4, H5-C3
barrier: 18.6 ± 0.8 kcal/mol
reaction energy: -47.4 ± 0.8 kcal/mol

reactant: C#CC(C=O)=[CH2:2].SC1=[CH:1]CSS1
product: C#C/C(=C\[O-])[CH2:2][CH:1]1CSSC1=[SH+]
bonds: formed C1-C2
barrier: 20.2 ± 2.2 kcal/mol
reaction energy: 15.2 ± 2.2 kcal/mol

reactant: O=CC(C#[CH:3])=[CH2:4].S[C:1]1=[CH:2]CSS1
product: O=CC1=C=[CH:3][C@@H:2]2CSS[C@:1]2(S)[CH2:4]1
bonds: formed C1-C4, C2-C3
barrier: 26.2 ± 0.8 kcal/mol
reaction energy: -20.9 ± 0.8 kcal/mol

reactant: C#CC(C=O)=[CH2:2].SC1=C[CH2:1]SS1
product: C#C/C(=C\[O-])[CH3:2].[SH+]=c1c[cH:1]ss1
bonds: broken C1-H3; formed H3-C2
barrier: 27.9 ± 0.9 kcal/mol
reaction energy: 22.2 ± 2.2 kcal/mol

reactant: COC(C)[O:1][CH2:2][SH:3]
product: COC(C)[OH:1].[CH2:2]=[S:3]
bonds: broken O1-C2, S3-H4; formed O1-H4
barrier: 40.6 ± 0.5 kcal/mol
reaction energy: 16.8 ± 0.5 kcal/mol

reactant: CO[CH:1]([CH3:2])[O:3]CS
product: CO[CH:1]=[CH2:2].SC[OH:3]
bonds: broken C1-O3, C2-H4; formed O3-H4
barrier: 62.0 ± 0.5 kcal/mol
reaction energy: 20.2 ± 0.5 kcal/mol

reactant: CO[CH:1](C)[O:2][CH2:3][SH:4]
product: CO[CH:1](C)[SH:4].[O:2]=[CH2:3]
bonds: broken C1-O2, C3-S4; formed C1-S4
barrier: 64.1 ± 0.5 kcal/mol
reaction energy: 16.1 ± 0.5 kcal/mol

reactant: C[O:1][CH:2](C)[O:3][CH2:4]S
product: C[CH:2]=[O:3].C[O:1][CH2:4]S
bonds: broken O1-C2, O3-C4; formed O1-C4
barrier: 76.4 ± 0.5 kcal/mol
reaction energy: 11.5 ± 0.5 kcal/mol

reactant: BrC1C([SH:1])=[N:2]1.O=C1O[CH:3]=[C:4]2CN12
product: O=C1O[C@H:3]([N:2]2C(=[S:1])[C@@H]2Br)[C@@H:4]2CN12
bonds: broken S1-H5; formed N2-C3, H5-C4
barrier: 3.4 ± 0.9 kcal/mol
reaction energy: -58.1 ± 0.9 kcal/mol

reactant: C[C@H](N)[C@H:2](N=[CH2:1])[S:3][CH3:4]
product: CC(N)/[CH:2]=N/[CH3:1].[S:3]=[CH2:4]
bonds: broken C2-S3, C4-H5; formed C1-H5
barrier: 41.6 ± 0.6 kcal/mol
reaction energy: 24.4 ± 0.6 kcal/mol

reactant: CS[C@H]([C@H](C)[NH2:3])[N:2]=[CH2:1]
product: CS[C@@H]1[C@H](C)[NH:3][CH2:1][NH:2]1
bonds: broken N3-H4; formed C1-N3, N2-H4
barrier: 52.2 ± 0.6 kcal/mol
reaction energy: -8.5 ± 0.6 kcal/mol

reactant: CS[C@@H:2](N=[CH2:1])[C@H:3](C)[NH2:4]
product: CS/[CH:2]=N/[CH3:1].C[CH:3]=[NH:4]
bonds: broken C2-C3, N4-H5; formed C1-H5
barrier: 53.6 ± 0.6 kcal/mol
reaction energy: 13.2 ± 0.6 kcal/mol

reactant: CS[C@@H:2](N=[CH2:1])[C@@H:3](N)[CH3:4]
product: CS/[CH:2]=N\[CH3:1].N[CH:3]=[CH2:4]
bonds: broken C2-C3, C4-H5; formed C1-H5
barrier: 54.1 ± 0.6 kcal/mol
reaction energy: 18.1 ± 0.6 kcal/mol

reactant: CS[C@@H:2](N=[CH2:1])[C@H:3](C)[NH2:4]
product: CS/[CH:2]=N\[CH3:1].C[CH:3]=[NH:4]
bonds: broken C2-C3, N4-H5; formed C1-H5
barrier: 54.1 ± 0.6 kcal/mol
reaction energy: 15.1 ± 0.6 kcal/mol